N#CCc1ccccc1 with 9 partners: lowest calculated barriers found (gas phase, no zero-point energy; relative to separate molecules; closed-shell steps only; machine-learned potential)

imidazole: N#CC[C@]12C=C[C@H](C=C1)[C@@H]1NC=N[C@@H]12, barrier 42.9 ± 1.0 kcal/mol, ΔE 16.6 ± 1.0 kcal/mol
phosphine: N=C(P)Cc1ccccc1, barrier 64.3 ± 2.1 kcal/mol, ΔE -6.0 ± 0.7 kcal/mol
hydrazine: N=C(Cc1ccccc1)NN, barrier 55.9 ± 0.8 kcal/mol, ΔE -17.0 ± 0.8 kcal/mol
water: N=C(O)Cc1ccccc1, barrier 55.0 ± 0.7 kcal/mol, ΔE -10.6 ± 0.7 kcal/mol
isoprene: CC1=CC[C@@H]2C=CC(CC#N)=C[C@@H]2C1, barrier 38.7 ± 1.0 kcal/mol, ΔE -9.8 ± 1.0 kcal/mol
methylborane: CBC1(CC#N)C=CC=CC1, barrier 19.8 ± 0.8 kcal/mol, ΔE 2.1 ± 0.8 kcal/mol
formic acid: N=C(Cc1ccccc1)OC=O, barrier 22.3 ± 0.8 kcal/mol, ΔE -1.3 ± 0.8 kcal/mol
methylenetrimethylphosphorane: C=P(C)(C)CC(=N)Cc1ccccc1, barrier 16.6 ± 1.0 kcal/mol, ΔE -9.8 ± 1.0 kcal/mol
ammonia: N=C(N)Cc1ccccc1, barrier 55.5 ± 0.7 kcal/mol, ΔE -10.5 ± 0.7 kcal/mol